Calculated start, saddle point and product (gas phase, electronic energies; ±1.9 kJ/mol)

C=CC1(N)CO1 → C=CC(=N)CO

13
reactant, positions in Å
C 0.08 -1.97 0.30
C 0.26 -0.94 -0.51
C 0.13 0.48 -0.07
N 1.15 1.31 -0.59
C -1.17 1.05 0.24
O -0.27 0.66 1.30
H 0.17 -2.98 -0.06
H -0.17 -1.82 1.34
H 0.52 -1.08 -1.55
H 2.07 0.98 -0.31
H 1.05 2.26 -0.26
H -2.06 0.44 0.14
H -1.31 2.12 0.14

13
transition state, 126 kJ/mol above the reactant
C -0.49 -1.91 -0.18
C 0.33 -0.95 -0.62
C 0.25 0.42 -0.17
N 1.21 1.24 -0.51
C -0.77 1.02 0.78
O 0.01 1.50 1.77
H -0.38 -2.93 -0.53
H -1.26 -1.71 0.54
H 1.12 -1.20 -1.33
H 2.05 0.93 -0.96
H 1.22 2.09 0.05
H -1.49 0.23 1.06
H -1.36 1.77 0.20

13
product, -66 kJ/mol relative to the reactant
C -0.80 -1.69 -0.61
C 0.30 -0.94 -0.77
C 0.54 0.34 -0.09
N 1.59 1.05 -0.25
C -0.51 0.88 0.85
O -0.11 2.10 1.42
H -0.91 -2.62 -1.13
H -1.60 -1.38 0.04
H 1.09 -1.28 -1.43
H 2.24 0.61 -0.90
H 0.76 2.29 1.03
H -0.69 0.15 1.64
H -1.44 1.01 0.30

Changing bonds at start, saddle and product (Å; atoms numbered as listed): C3-O6 1.44, 2.22, 2.41; N4-H11 1.01, 1.02, 1.97; O6-H11 2.60, 2.18, 0.97